Isomers by computed energy, kcal/mol (gas phase, no zero-point energy; best shapes found)

| isomer | energy |
|---|---|
| C/C(CC(C)O)=N\O | 0.0 |
| C/C(CC(C)O)=N/O | 1.4 ± 0.6 |
| C[C@H](O)C[C@@H](C)N=O | 20.3 ± 0.6 |

| isomer | energy |
|---|---|
| CC[C@H]1CCC(=O)[C@@H]1C | 0.0 |
| CCC(CC)C(C)=C=O | 23.4 ± 0.4 |
| CCC(C)CC(C)=C=O | 24.0 ± 0.4 |
| CC[C@H]1[C@@H](C)[C@@]1(C)C=O | 27.2 ± 0.4 |
| CCC1(CC)C(C)=C1O | 60.0 ± 0.4 |

| isomer | energy |
|---|---|
| NC(=C=CBr)C(=O)O | 0.0 |
| NC(C#CBr)C(=O)O | 14.1 ± 0.6 |
| NC(C#CBr)=C(O)O | 27.2 ± 0.6 |

| isomer | energy |
|---|---|
| CC=C=C[Si](C)(C=N)C=O | 0.0 |
| C[Si@]1(C=O)C=C=CC[C@@H]1N | 2.4 ± 0.7 |
| C#CCC[C@@H]1N[Si@]1(C)C=O | 10.7 ± 0.7 |
| C[Si@]12C=C=CC[C@@H]1N[C@@H]2O | 25.0 ± 0.8 |
| C/[Si](C=C=CCC=N)=C\O | 28.6 ± 0.7 |
| C[Si@@]12[C@@H](N)CC#C[C@@H]1[C@@H]2O | 33.4 ± 0.7 |

| isomer | energy |
|---|---|
| O=C1CN2C=CNCC2O1 | 0.0 |
| O=C(O)CN1C=CNC=C1 | 9.8 ± 0.8 |
| O[C@H]1CN2C=CN=C[C@@H]2O1 | 17.8 ± 0.8 |
| OC1=CN2C=CNC(C2)O1 | 23.1 ± 0.8 |
| O=C(O)C[N+]1=CCN=C[CH-]1 | 23.2 ± 0.8 |

| isomer | energy |
|---|---|
| C#CC(=C=CF)SCNN | 0.0 |
| C=C=C(C#CF)SCNN | 10.6 ± 0.7 |
| C=C1[NH2+]NCSC1=C=[C-]F | 29.2 ± 0.7 |

| isomer | energy |
|---|---|
| C=C(CCl)/N=C\F | 0.0 |
| FC1CC(CCl)=N1 | 6.2 ± 0.5 |
| FC/N=C1/CC1Cl | 26.3 ± 0.5 |
| [CH]/N=C(/CF)CCl | 36.0 ± 0.5 |

| isomer | energy |
|---|---|
| C[C@H](O)C1=NC[C@H]2SC2=CC1 | 0.0 |
| C/C(O)=C1/CC=C2SC2CN1 | 4.7 ± 0.8 |
| C/C(O)=C1/CC=C([S-])CC=[NH+]1 | 18.2 ± 0.8 |
| C/C=C1/SC1C[NH+]=C=C(C)[O-] | 32.6 ± 0.8 |
| C=C(O)[C@]12C[C@H]1[C@H]1S[C@@H]1CN2 | 33.7 ± 0.8 |
| C/C(O)=C1/CC#CC(S)CN1 | 33.8 ± 0.8 |

| isomer | energy |
|---|---|
| CC[C@@H]([SiH2]O)C(=O)[C@H](C)SC | 0.0 |
| CC[C@](O)([SiH3])C(=O)[C@H](C)SC | 43.4 ± 0.8 |
| CCC(O)([SiH3])/C(O)=C(\C)SC | 55.7 ± 0.8 |
| CC[C@@]1([SiH3])O[C@]1(O)[C@H](C)SC | 64.3 ± 0.8 |

| isomer | energy |
|---|---|
| N=C=C=C(Cl)NN | 0.0 |
| NC#CC1(Cl)NN1 | 15.8 ± 0.5 |
| NC(Cl)=C=C1NN1 | 21.1 ± 0.5 |